Calculated reactions, lowest barriers found (electronic energies, gas phase; products apart; closed-shell steps only; ±0.4 kcal/mol)

reactant: NC1CCNN1
product: N=CCCNN
reaction energy: 13.1 kcal/mol
barrier: 57.4 kcal/mol

reactant: NC1CCNN1
product: C1=NNCC1.N
reaction energy: 4.8 kcal/mol
barrier: 60.1 kcal/mol

reactant: NC1CCNN1
product: NC1[CH-]C[NH2+]N1
reaction energy: 68.7 kcal/mol
barrier: 78.0 kcal/mol

reactant: NC1CCNN1
product: NC1[CH-]CN[NH2+]1
reaction energy: 66.7 kcal/mol
barrier: 78.3 kcal/mol

reactant: NC1CCNN1
product: C=C(N)N.C=N
reaction energy: 6.4 kcal/mol
barrier: 79.4 kcal/mol

reactant: NC1CCNN1
product: C1=CNNC1.N
reaction energy: 18.1 kcal/mol
barrier: 80.4 kcal/mol

reactant: NC1CCNN1
product: CCNNC=N
reaction energy: 3.8 kcal/mol
barrier: 94.6 kcal/mol

reactant: NC1CCNN1
product: N=C1CCNN1.[H][H]
reaction energy: 22.8 kcal/mol
barrier: 106.0 kcal/mol